Loss of methane, calculated barrier and reaction energy (gas phase, no zero-point energy; products apart, ions in contact; closed-shell steps only; machine-learned potential)

(barrier, reaction energy; kcal/mol)
CC1=CC[C@@H](C)[C@@]1(C)F → C.CC1=C(F)C(C)C=C1: 82.8 ± 0.6, 23.8 ± 0.6
COC1CN(C)C1(C)C → C.C=C1C(OC)CN1C: 115.6 ± 0.6, 20.6 ± 0.6
C=C=N/C(N)=C(/CC)CO → C.C=C=NC(=N)C(=C)CO: 72.7 ± 0.7, 14.2 ± 0.7
COC(C)(S)/C(=C\[SiH3])CO → C.CC1(S)O[SiH2]C=C1CO: 73.2 ± 0.7, -40.1 ± 0.7
CCNC/C(C)=C(/C)S → C.CCNCC(C)=C=S: 100.2 ± 0.6, 21.6 ± 0.6
CO[C@@H]1C=C[C@@H](C)O1 → C.COc1ccco1: 77.4 ± 0.3, 6.8 ± 0.3
CC(=C1CCC1)C(C)Cl → C.C/C(=C\Cl)C1=CCC1: 81.8 ± 2.1, 23.5 ± 0.6
CC(O)(C[SiH3])CCS → C.O=C(C[SiH3])CCS: 86.1 ± 0.6, 3.7 ± 0.6
CC1(N)C=CNO1 → C.Nc1ccno1: 64.7 ± 0.5, -11.8 ± 0.5
[CH2+][C@@H]1C[C@@H]1CCOC → C.[CH2+][C@@H]1C[C@@H]1CC=O: 96.1 ± 2.1, 5.4 ± 0.3
CN1BN(CBr)C(C)(N)N1 → C.CN1BN(CBr)C(N)=N1: 77.6 ± 0.7, -9.5 ± 0.7
CC(=O)CN(C)N → C.CN1CC(=O)N1: 98.6 ± 0.5, 12.6 ± 0.5
C=N/C(N)=C(\C)SC → C.C=NC(=N)C(C)=S: 64.0 ± 0.6, 14.2 ± 0.6